Loss of acetaldehyde, calculated barrier and reaction energy (gas phase, no zero-point energy; products apart; closed-shell steps only; machine-learned potential)

barrier, reaction energy in kJ/mol
C=COCCC#CC(C)=O → C=CC#CC(C)=O.CC=O: 204 ± 2, 24 ± 2
CC(=O)[C@@H]1C=C[C@@H](C(F)(F)F)C=C1 → CC=O.FC(F)(F)c1ccccc1: 220 ± 4, -22 ± 4
CC(=O)CC1C=CCC=C1 → C=C1C=CCC=C1.CC=O: 288 ± 2, 86 ± 2
CC#COC(C)OCC → CC=O.CCC(C)=C=O: 294 ± 2, -100 ± 2
C=C=CC(C)(C)C(C)O → C=C=CC(C)C.CC=O: 369 ± 2, 62 ± 2
CCOC(=O)OC=C=O → CC=O.O=C=CO[C]O: 459 ± 2, 294 ± 2